Loss of carbon monoxide, calculated (gas phase, no zero-point energy; products apart; closed-shell steps only; machine-learned potential, ±3 kJ/mol)

reaction energy in kJ/mol
CCCNC(=C=O)CC → CC/C=N/CCC.[C-]#[O+]: -52
CC(C)=NC(=C=O)CC=O → C=C(C)/N=C/CC=O.[C-]#[O+]: -3
CC(C)=NC(=C=O)CC=O → C=C(C=O)N=C(C)C.[C-]#[O+]: -28
COC(=O)C(=C=O)OC → COC(=O)C(C)=O.[C-]#[O+]: -105